Loss of hydrogen fluoride, calculated barrier and reaction energy (gas phase, no zero-point energy; products apart; closed-shell steps only; machine-learned potential, ±0.7 kcal/mol)

barrier, reaction energy in kcal/mol
O=C1[C@H](C(F)F)CC[C@H]1C(F)(F)F>>F.O=C1/C(=C/F)CCC1C(F)(F)F  64.7  18.2
C=C(CN)C(CF)OC>>C=C(CN)C(=C)OC.F  66.8  4.8
O=C[C@H]1CC[C@@H](CF)C1=O>>C=C1CCC(C=O)C1=O.F  61.6  10.5
C=C([C@H](F)CCC)[C@](C)(O)F>>C=C(/C=C/CC)C(C)(O)F.F  58.5  9.5
C[C@]1(N)CC[C@](N)(F)C1=O>>CC1(N)CC=C(N)C1=O.F  42.9  8.2
CC1(F)CC(=O)N1>>CC1=CC(=O)N1.F  56.7  32.0
CC(=N)CC(F)NS>>CC(=N)C/C=N\S.F  48.4  14.6
CC(F)C=C=CO>>CC=C=C=CO.F  72.4  18.1
O=C1CCCC1C(F)(F)F>>F.O=C1CCCC1=C(F)F  70.7  27.6
C[SiH2]OC(=O)/C(C)=C(/F)S>>C[SiH2]OC(=O)C(C)=C=S.F  51.4  11.4